Calculated reactions, lowest barriers found (gas phase, electronic energies; relative to separate molecules; products apart, ions in contact; from a machine-learned potential)

reactant: CN(F)C(N)=O.COn1oc(=O)oosc1=O
product: CON1OC(O)(OC(=N)N(C)F)OOSC1=O
barrier: 76 ± 5 kJ/mol
reaction energy: +30 ± 5 kJ/mol

reactant: CN(F)C(N)=O.COn1oc(=O)oosc1=O
product: CO/C(N)=[N+](/C)F.O=NC(=O)SOOC(=O)[O-]
barrier: 204 ± 5 kJ/mol
reaction energy: -13 ± 10 kJ/mol

reactant: C=N/C(C)=C1\C(=N)C1CC
product: CC/C=C1/C(=N)CN=C1C
barrier: 116 ± 3 kJ/mol
reaction energy: -221 ± 3 kJ/mol

reactant: C=N/C(C)=C1\C(=N)C1CC
product: C=N/C(C)=C/C(C#N)CC
barrier: 282 ± 3 kJ/mol
reaction energy: -178 ± 3 kJ/mol

reactant: CCN(N)SN
product: CCN=[NH2+].N[S-]
barrier: 166 ± 9 kJ/mol
reaction energy: +130 ± 9 kJ/mol

reactant: CCN(N)SN
product: CCN([NH-])[SH+]N
barrier: 264 ± 2 kJ/mol
reaction energy: +258 ± 2 kJ/mol

reactant: CCN(N)SN
product: C=C.NNSN
barrier: 309 ± 2 kJ/mol
reaction energy: +86 ± 2 kJ/mol

reactant: C=C(C)C(CCF)OP
product: CC(C)=CCCF.O=P
barrier: 137 ± 3 kJ/mol
reaction energy: +53 ± 3 kJ/mol

reactant: C=C(C)C(CCF)OP
product: C=CF.CC(C)=COP
barrier: 271 ± 3 kJ/mol
reaction energy: +106 ± 3 kJ/mol

reactant: C=C(C)C(CCF)OP
product: C=CC(OP)C(=C)C.F
barrier: 275 ± 3 kJ/mol
reaction energy: +63 ± 3 kJ/mol

reactant: C[C@@](Cl)(CO)[C@@](O)(C=O)CF
product: C[C@@]1(Cl)CO[C@H](O)[C@@]1(O)CF
barrier: 156 ± 3 kJ/mol
reaction energy: -26 ± 3 kJ/mol

reactant: C[C@@](Cl)(CO)[C@@](O)(C=O)CF
product: C[C@@](Cl)(CO)[C@@]1(CF)O[C@@H]1O
barrier: 232 ± 3 kJ/mol
reaction energy: +71 ± 3 kJ/mol

reactant: C[C@@](Cl)(CO)[C@@](O)(C=O)CF
product: C/C(=C/O)C(O)(C=O)CF.Cl
barrier: 234 ± 3 kJ/mol
reaction energy: +59 ± 3 kJ/mol

reactant: C[C@@](Cl)(CO)[C@@](O)(C=O)CF
product: C/C(CO)=C(/O)CF.Cl.[C-]#[O+]
barrier: 293 ± 3 kJ/mol
reaction energy: +79 ± 3 kJ/mol

reactant: C[C@@](Cl)(CO)[C@@](O)(C=O)CF
product: CC(Cl)(CO)/C(C=O)=C/F.O
barrier: 333 ± 3 kJ/mol
reaction energy: +60 ± 3 kJ/mol

reactant: C[C@@](Cl)(CO)[C@@](O)(C=O)CF
product: CC(Cl)(CO)/C(C=O)=C\F.O
barrier: 333 ± 3 kJ/mol
reaction energy: +65 ± 3 kJ/mol

reactant: C[C@@](Cl)(CO)[C@@](O)(C=O)CF
product: C=O.CC(Cl)(CO)/C(O)=C\F
barrier: 359 ± 3 kJ/mol
reaction energy: +146 ± 3 kJ/mol

reactant: C[C@@](Cl)(CO)[C@@](O)(C=O)CF
product: C[C@@](Cl)(COC=O)[C@H](O)CF
barrier: 382 ± 3 kJ/mol
reaction energy: -46 ± 3 kJ/mol

reactant: C#CC(=S)[C@H]1[C@@H]2C[C@@H]21
product: C#CC(=S)/C=C/C=C
barrier: 173 ± 9 kJ/mol
reaction energy: -129 ± 2 kJ/mol

reactant: C#CC(=S)[C@H]1[C@@H]2C[C@@H]21
product: C#C/C(S)=C1/[C@H]2C[C@@H]12
barrier: 273 ± 2 kJ/mol
reaction energy: +39 ± 2 kJ/mol

reactant: C#CC(=S)[C@H]1[C@@H]2C[C@@H]21
product: C1=C2CC12.C=C=C=S
barrier: 322 ± 2 kJ/mol
reaction energy: +247 ± 2 kJ/mol

reactant: C#CC(=S)[C@H]1[C@@H]2C[C@@H]21
product: C1C2=C(S2)[C@@H]2[C@H]3C[C@]132
barrier: 344 ± 2 kJ/mol
reaction energy: +112 ± 2 kJ/mol

reactant: C=C=NC(C)(CBr)N=C
product: C/C(CBr)=N\CCC#N
barrier: 86 ± 3 kJ/mol
reaction energy: -130 ± 3 kJ/mol

reactant: C=C=NC(C)(CBr)N=C
product: C/C(CBr)=N/CCC#N
barrier: 92 ± 3 kJ/mol
reaction energy: -126 ± 3 kJ/mol

reactant: C=C=NC(C)(CBr)N=C
product: C=NC(=C)CBr.CC#N
barrier: 167 ± 3 kJ/mol
reaction energy: -26 ± 3 kJ/mol

reactant: C=C=NC(C)(CBr)N=C
product: C#N.C=C/N=C(/C)CBr
barrier: 186 ± 3 kJ/mol
reaction energy: -9 ± 3 kJ/mol

reactant: C=C=NC(C)(CBr)N=C
product: C[C@@]1(CBr)N=C[C@@H]2CN21
barrier: 257 ± 3 kJ/mol
reaction energy: -53 ± 3 kJ/mol

reactant: C=C=NC(C)(CBr)N=C
product: C#CNC(C)(CBr)N=C
barrier: 361 ± 3 kJ/mol
reaction energy: +61 ± 3 kJ/mol

reactant: C[C@@H]1OC=C(Cl)[C@@H]1CS
product: C=S.CC1C=C(Cl)CO1
barrier: 198 ± 3 kJ/mol
reaction energy: +122 ± 3 kJ/mol

reactant: C[C@@H]1OC=C(Cl)[C@@H]1CS
product: C[C@@H]1O[C@@H]2SC[C@H]1[C@@H]2Cl
barrier: 202 ± 9 kJ/mol
reaction energy: -64 ± 3 kJ/mol

reactant: C[C@@H]1OC=C(Cl)[C@@H]1CS
product: CC/C(CS)=C(/Cl)C=O
barrier: 263 ± 3 kJ/mol
reaction energy: -6 ± 3 kJ/mol

reactant: C[C@@H]1OC=C(Cl)[C@@H]1CS
product: C=C[C@@H](CS)[C@H](Cl)C=O
barrier: 299 ± 3 kJ/mol
reaction energy: +14 ± 3 kJ/mol